Lowest calculated barriers found (gas phase, electronic energies; products apart; closed-shell steps only; from a machine-learned potential)

product, barrier, reaction energy (kcal/mol)

C=C(C)/C=N/Cl
C=C(C)C#N.Cl	57.4 ± 2.0	-19.4 ± 0.4  (loss of hydrogen chloride)